[R]c1ccccn1 with hydrogen cyanide (addition): computed barriers for 5 substituents R (gas phase, no zero-point energy; relative to separate molecules; closed-shell steps only; lowest routes found; from a machine-learned potential, ±0.7 kcal/mol)

R = methylsulfinyl: C#N.CS(=O)c1ccccn1 → CS(=O)C1C=CC(C#N)C=N1

| R | barrier relative to R = H (kcal/mol) | reaction energy (kcal/mol) |
|---|---|---|
| H | 0 | 8 |
| oxiranyl | 1 | 10 |
| methylthio | 1 | 11 |
| methylsulfinyl | 2 | 7 |
| methoxy | 3 | 16 |
(R = H: 53 kcal/mol)